Calculated reactions, lowest barriers found (gas phase, electronic energies; reactants and products apart; from a machine-learned potential, ±0.04 eV)

reactant: CS.O=C(Cl)CC(F)(F)F
product: CSC(=O)CC(F)(F)F.Cl
barrier: 1.19 eV
reaction energy: -0.39 eV

reactant: NN.O=CCC(=O)Cl
product: Cl.NNC(=O)CC=O
barrier: 0.16 eV
reaction energy: -0.82 eV

reactant: NN.O=CCC(=O)Cl
product: NNC(O)(Cl)CC=O
barrier: 1.25 eV
reaction energy: -0.60 eV

reactant: O=C(Cl)CCc1ccccc1.S
product: Cl.O=C(S)CCc1ccccc1
barrier: 1.20 eV
reaction energy: -0.11 eV

reactant: O=C(Cl)CCc1ccccc1.S
product: OC(S)(Cl)CCc1ccccc1
barrier: 1.95 eV
reaction energy: -0.10 eV

reactant: O=C(Cl)CCc1ccccc1.S
product: O=C(Cl)CCC1=CC(S)CC=C1
barrier: 2.52 eV
reaction energy: 0.56 eV

reactant: O=C(Cl)CCc1ccccc1.S
product: SOC(Cl)CCc1ccccc1
barrier: 4.18 eV
reaction energy: 0.72 eV